[3+2] cycloaddition, calculated barrier and reaction energy (electronic energies, gas phase; relative to separate molecules; from a machine-learned potential)

(barrier, reaction energy; kJ/mol)
- C1=CC1.[N-]=[N+]=N → C1[C@@H]2N=NN[C@H]12: 62 ± 2, -208 ± 2
- C#[N+][O-].O=C(O)CC1=CC1 → O=C(O)C[C@@]12C[C@@H]1C=NO2: 33 ± 3, -302 ± 3
- C1=C(C2CC2)C1.CN=[N+]=[N-] → CN1N=N[C@@]2(C3CC3)C[C@@H]12: 63 ± 3, -212 ± 3
- C#[N+][O-].Fc1ccc(C2=CC2)cc1 → FC1=C[C@@H]2ON=C[C@]2(C2=CC2)C=C1: 106 ± 4, -30 ± 4
- C#[N+][O-].FC(F)C1=CC1 → FC(F)[C@@]12C=NO[C@@H]1C2: 29 ± 3, -302 ± 3
- C#[N+][O-].SC1=CC1 → S[C@@]12C=NO[C@@H]1C2: 46 ± 2, -281 ± 2